Calculated reaction energies (electronic energies, gas phase; relative to separate molecules; products apart, ions in contact; closed-shell steps only; from a machine-learned potential)

reaction, reaction energy (kJ/mol)
C=CC(=C)OC.NC(=O)CN=C=O -> C=CC(CNC(=O)CN=C=O)OC | -54 ± 4
C=CC(=C)OC.O=C=NCCCO -> C=C=C(CC(=O)NCCCO)OC | -19 ± 4
C/C(O)=[O+]/C(F)(F)F -> CC#[O+].F.O=C(F)F | 3 ± 2
C/C(O)=[O+]/C(F)(F)F -> CC(=[OH+])F.O=C(F)F | 14 ± 2
C[C@@H](N)[C@H](N)N=C=O -> CC(N)C=N.N=C=O | 73 ± 2
C[C@@H](N)[C@H](N)N=C=O -> C.N=CC(N)N=C=O | 85 ± 2
C#C/C(=C\N)C(C)=O -> C=C=C(C=N)C(C)=O | 27 ± 2
C#C/C(=C\N)C(C)=O -> C=C=C(C=[NH2+])C(=C)[O-] | 226 ± 9
C#C/C(=C\N)C(C)=O -> C#CC1(CN)CC1=O | 175 ± 2
C1N=NCOO1.OC1=COCP1 -> OC1(N2COOC=N2)COCP1 | -125 ± 4
C1N=NCOO1.OC1=COCP1 -> O[C@@H]1PCO[C@H]1N1COOC=N1 | -131 ± 4
C=CC=C.CCN=C=O -> CCN1CC=CCC1=O | -134 ± 3
C=CC=C.CCN=C=O -> C=CC(C)C(=O)/N=C\C | -42 ± 3
C=CC=C.CCN=C=O -> C=C=CCC(=O)NCC | -19 ± 3
C=CC=C.CCN=C=O -> C=C=CC/C(O)=N\CC | 40 ± 3
C=CC=C.CCN=C=O -> C=C/C=C/C(=O)NCC | -88 ± 3
CC(=O)CN=C=O.CN=[N+]=[N-] -> CC(=O)Cn1nnn(C)c1=O | -119 ± 3
CC(=O)CN=C=O.CN=[N+]=[N-] -> CN1N=NC(C)(CN=C=O)O1 | 52 ± 3
CC(=O)CN=C=O.CN=[N+]=[N-] -> CC(=O)C/N=c1/onnn1C | 58 ± 3
CCN/N=C(\N)OCC -> C=C.CCNNC(N)=O | 22 ± 3
CCN/N=C(\N)OCC -> C=C.CCOC(N)N=N | 177 ± 3
CCN/N=C(\N)OCC -> C.C=N/N=C(\N)OCC | 41 ± 3
C#N.C=C(C)CN=C=O -> C/C(=C\N=C=O)CC=N | -50 ± 3
C#N.C=C(C)CN=C=O -> C=C(CC=N)CN=C=O | -32 ± 3
C#N.C=C(C)CN=C=O -> C=C(C)/C=N\C(=O)C=N | 7 ± 3
C#N.C=C(C)CN=C=O -> C=C(C)/C=N/C(=O)C=N | -5 ± 3
C#N.C=C(C)CN=C=O -> C=NCC(=C)CN=C=O | 2 ± 3
CC1C2=C1N2.CS/C=C(\N)Cl -> CS[C@@H]1[C@]23N[C@@]2([C@H]3C)[C@@]1(N)Cl | -320 ± 3
CC1C2=C1N2.CS/C=C(\N)Cl -> CC1C23NC12C(N)(Cl)[CH-][S+]3C | -168 ± 3
C=C(C)CN=C=O.c1ccoc1 -> C=C(C)C/N=C(/O)c1ccco1 | -26 ± 4
C=C(C)CN=C=O.c1ccoc1 -> C#CC(C=O)C(=O)NCC(=C)C | 60 ± 4
C=C(C)CN=C=O.c1ccoc1 -> C#CC(C=O)/C(O)=N\CC(=C)C | 131 ± 4